Calculated reactions, lowest barriers found (gas phase, no zero-point energy; products apart; machine-learned potential)

product, barrier, reaction energy (kcal/mol)

Start: C=C(SC(C)CC)C(O)O
C=C(C=O)SC(C)CC.O	46.3 ± 0.7	8.7 ± 0.7
C=CCC.CC(=S)C(O)O	50.6 ± 0.7	21.5 ± 0.7
C/C=C/C.C=C(S)C(O)O	71.8 ± 2.1	22.3 ± 0.7
C=CSC(C)CC.O=CO	77.0 ± 0.7	3.4 ± 0.7
C=C(SCC(C)C)C(O)O	90.7 ± 0.7	0.9 ± 0.7

---

Start: C[C@@H]1[C@@H](N)CN=N[C@@H]1Cl
C[C@H]1C=NN=C[C@@H]1N.Cl	42.4 ± 0.7	7.9 ± 0.6
C=NN[C@H](Cl)[C@H](C)C=N	51.3 ± 0.7	4.5 ± 0.6
C[C@@H]1[C@@H]([NH3+])C=N[N-][C@@H]1Cl	55.8 ± 0.6	43.7 ± 0.6
CC1=CCN=NC1Cl.N	61.6 ± 0.6	11.0 ± 0.6
CC1C=NNCC1=N.Cl	75.7 ± 0.6	2.2 ± 0.6
C=NNC(Cl)/C(C)=C/N	80.7 ± 0.7	5.7 ± 0.6

---

Start: C=CC(OC#N)c1ccc(OC)cc1
COc1ccc(/C=C/CN=C=O)cc1	13.7 ± 1.0	-27.1 ± 1.0